Addition: 6 computed examples (gas phase, electronic energies; relative to separate molecules; closed-shell steps only; ±0.8 kcal/mol)

barrier, reaction energy in kcal/mol
- C=C(CS)NO.OC(Cl)CCCl → ON[C@H](CS)CO[C@@H](Cl)CCCl: 62.0, -10.4
- CC(=O)Oc1ccccc1.[SiH4] → CC(=O)OC1=CCC=CC1[SiH3]: 48.6, 2.5
- O=[N+]([O-])c1ccccc1.[SiH4] → O=[N+]([O-])C1([SiH3])C=CCC=C1: 49.1, 5.7
- C=CO.CC(=O)Nc1ccccc1 → CC(=O)NC1=CCC=CC1CC=O: 59.8, 3.0
- CS.[SiH3]c1ccccc1 → [SiH3]C1=CC(CS)C=CC1: 72.3, 10.5
- CS.N#Cc1ccccc1 → CSC1C=CC=CC1=C=N: 61.9, 32.2